[1,3] hydrogen shift, calculated barrier and reaction energy (gas phase, no zero-point energy; closed-shell steps only; ±0.6 kcal/mol)

barrier, reaction energy in kcal/mol
Oc1nnn(O)c1CCS | [O-][n+]1[nH]nc(O)c1CCS | 41.6 | 3.2
C/C=N/[C@@H]1C[C@H]1P | C=CN[C@@H]1C[C@H]1P | 69.9 | 5.7
CCC(=O)CC(C)OCCl | C/C=C(\O)CC(C)OCCl | 75.6 | 11.7
C=C(C#N)CO | C/C(C#N)=C/O | 72.6 | -9.6
CN/C(N)=C(\Cl)C(C)CO | C[N-]/C([NH3+])=C(\Cl)C(C)CO | 59.7 | 44.5
C=C(S)C1(N)CC1=O | CC(=S)C1(N)CC1=O | 53.7 | -5.9
CC[Si](C)(F)/C=C(/C)N | CC[Si](C)(F)CC(C)=N | 59.8 | -0.1
C/C=C(\O)N(C)N | CCC(=O)N(C)N | 48.6 | -21.9
O=C1CC2(CNC(=S)C2)O1 | O=C1CC2(CN=C(S)C2)O1 | 40.5 | 9.3
C=C1N=C(C)C=CN1 | Cc1ccnc(C)n1 | 50.4 | -23.8
C=C1[C@@H](CC(C)=S)[SiH2][C@H]2C[C@@H]12 | C=C(S)C[C@H]1[SiH2][C@H]2C[C@H]2C1=C | 60.3 | 5.6
C[C@@H]1NCN[C@H]1C(=O)F | CC1NCN/C1=C(/O)F | 82.9 | 23.6
CC1=C=C(N)S1 | CC1=CC(=N)S1 | 33.5 | -52.1
C=CC(=S)C(=S)C=C | C=C=C(S)C(=S)C=C | 64.1 | 13.2
CC(O)(C[SiH3])/C(O)=C\O | CC(O)(C[SiH3])C(=O)CO | 61.4 | -13.5
CC(C)(C)/[O+]=C/CC#N | CC(C)(C)[OH+]/C=C\C#N | 74.1 | 10.0
CC(=O)OC(O)=S | CC(=O)OC(=O)S | 30.2 | -5.5
CC(C)C(Cl)C(=N)N | CC(C)C(Cl)=C(N)N | 61.9 | 8.6
CO[C@@H]1[C@H](Br)[C@H]1NN | CO[C@H]1[C-](N[NH3+])[C@H]1Br | 69.0 | 63.9
CC1=NN[SiH](Cl)C1=O | Cc1n[nH][si](Cl)c1O | 72.0 | 17.8
C=CPCC(C)P | C/C=P/CC(C)P | 58.6 | -2.0
CC(=S)C(C)(N)O | C=C(S)C(C)(N)O | 62.3 | 5.3
CN1CC(O)=CSN1 | CN1CC(=O)CSN1 | 61.6 | -8.9
CN/C(Cl)=C/C(C)P | C/N=C(\Cl)CC(C)P | 60.0 | -8.5
C=COCCC(=C)N | C=COC/C=C(/[CH2-])[NH3+] | 77.9 | 57.7